Substituent effects on [R]C1=CC(=O)OC1=O with hydrogen bromide, calculated (gas phase, electronic energies; relative to separate molecules; lowest routes found; from a machine-learned potential, ±0.8 kcal/mol)

R = cyclobutyl: Br.O=C1C=C(C2CCC2)C(=O)O1 → O=C(O)/C=C(\C(=O)Br)C1CCC1

barrier, reaction energy (kcal/mol)
R = trimethylsilyl, 28, -1
R = 4-aminophenyl, 29, 1
R = cyclobutyl, 29, 0
R = methyl, 30, 0
R = silyl, 30, -1
R = methylsulfinyl, 30, -3
R = 4-fluorophenyl, 31, 0
R = dimethylphosphino, 31, -1
R = oxiranyl, 31, 1
R = H, 32, -1
R = hydroxy, 32, 4
R = bromo, 33, 0
R = carboxy, 33, -2
R = fluoro, 33, -1